Retro-[2+2] cycloaddition, calculated (gas phase, no zero-point energy; products apart; closed-shell steps only)

(reaction energy, barrier; kJ/mol)
COC1(CS)C[NH2+][BH-]1C>>C=C(CS)OC.CBN  -52 ± 3  157 ± 3
C[C@@H]1OC[C@@H]1Cl>>C/C=C\Cl.C=O  48 ± 2  278 ± 2
C[C@@H]1CC(=N)[C@H]1Br>>C=CC.N=C=CBr  155 ± 2  268 ± 2
N[C@@]1(Cl)C(=O)[C@H](Cl)[C@@H]1O>>N/C(Cl)=C/O.O=C=CCl  136 ± 3  198 ± 3
CCC(=C1OCO1)C(C)Br>>C=O.CCC(=C=O)C(C)Br  13 ± 3  172 ± 3
CC(C)[C@@H]1CN(O)[C@H]1C>>C/C=N\O.C=CC(C)C  42 ± 3  232 ± 9
CC(N)(N)[C@@]1(F)OC[C@@]1(C)F>>C/C(F)=C(\F)C(C)(N)N.C=O  123 ± 3  314 ± 4
NN1CCC1([SiH3])C(=S)Cl>>C=C([SiH3])C(=S)Cl.C=NN  29 ± 3  116 ± 9
C[C@@H]1C(=O)C[C@@H]1/C=C/F>>C/C=C\C=C\F.C=C=O  87 ± 3  192 ± 3
CC(N)(N)[C@@]1(F)OC[C@@]1(C)F>>C=C(C)F.CC(N)(N)C(=O)F  -3 ± 3  280 ± 3
N#C[C@@H]1O[C@@H]2C[C@H]12>>C1=CC1.N#CC=O  139 ± 2  283 ± 9
C[C@@H]1OC[C@@H]1Cl>>C=CCl.CC=O  26 ± 2  275 ± 2